Calculated reactions, lowest barriers found (electronic energies, gas phase; relative to separate molecules; products apart, ions in contact; closed-shell steps only; from a machine-learned potential)

C=NC(O)(O)Cl.NC1=CC=NC1
- NC1=CC=[N+](CN=C(O)O)C1.[Cl-]: ΔE -33.7 ± 0.8 kcal/mol, Ea = 4.0 ± 0.8 kcal/mol
- NC1=CC(CNC(O)(O)Cl)N=C1: ΔE -26.7 ± 0.9 kcal/mol, Ea = 24.4 ± 0.9 kcal/mol  (addition)
- NC1(/C=N/C(O)(O)Cl)C=CNC1: ΔE -13.2 ± 0.8 kcal/mol, Ea = 45.6 ± 0.9 kcal/mol  (addition)

---

CC(F)/C(Cl)=C/CO
- C=C/C(Cl)=C/CO.F: ΔE 12.0 ± 0.6 kcal/mol, Ea = 65.2 ± 0.6 kcal/mol  (loss of hydrogen fluoride)
- CC(F)=C=CCO.Cl: ΔE 31.8 ± 0.6 kcal/mol, Ea = 69.9 ± 0.6 kcal/mol  (loss of hydrogen chloride)
- C=C[C@](O)(Cl)[C@@H](C)F: ΔE -5.3 ± 0.6 kcal/mol, Ea = 72.5 ± 0.6 kcal/mol  ([1,3] shift of a group)
- C[C@H](F)[C@@H](Cl)[C@@H]1CO1: ΔE 10.0 ± 0.6 kcal/mol, Ea = 74.9 ± 0.6 kcal/mol
- C=C/C(Cl)=C(/C)F.O: ΔE 8.2 ± 0.6 kcal/mol, Ea = 86.7 ± 0.6 kcal/mol  (loss of water)
- CC(F)/C=C(\Cl)CO: ΔE -1.0 ± 0.6 kcal/mol, Ea = 90.1 ± 0.6 kcal/mol
- C=C(Cl)C(C)F.C=O: ΔE 19.2 ± 0.6 kcal/mol, Ea = 93.5 ± 0.6 kcal/mol  (loss of formaldehyde)

---

CN(CN)C(C)(C)C
- C=N.CNC(C)(C)C: ΔE 17.2 ± 0.6 kcal/mol, Ea = 51.7 ± 0.6 kcal/mol
- C=C(C)C.CNCN: ΔE 16.7 ± 0.6 kcal/mol, Ea = 67.4 ± 0.6 kcal/mol
- C=NC(C)(C)C.CN: ΔE 14.3 ± 0.6 kcal/mol, Ea = 74.7 ± 2.1 kcal/mol  (loss of methylamine)
- C.C=N.CN=C(C)C: ΔE 29.3 ± 0.6 kcal/mol, Ea = 77.8 ± 0.6 kcal/mol

---

C=C(CCS)C(N)SC
- C=C(C=N)CCS.CS: ΔE 16.5 ± 0.6 kcal/mol, Ea = 47.3 ± 0.7 kcal/mol  (loss of methanethiol)
- C=C(CCS)C([S-])[NH2+]C: ΔE 23.0 ± 0.6 kcal/mol, Ea = 73.3 ± 0.6 kcal/mol  ([1,3] shift of a group)
- C=CC(=C)C(N)SC.S: ΔE 19.3 ± 0.6 kcal/mol, Ea = 74.5 ± 0.6 kcal/mol  (loss of hydrogen sulfide)

---

CCCCC1(C)CCC1=O
- C=CCC.CC1=C(O)CC1: ΔE 38.5 ± 0.4 kcal/mol, Ea = 64.6 ± 0.4 kcal/mol
- C=C(CCCC)C(=O)CC: ΔE -3.2 ± 0.4 kcal/mol, Ea = 65.4 ± 2.0 kcal/mol
- C=C(CCC=O)CCCC: ΔE 4.2 ± 0.4 kcal/mol, Ea = 76.3 ± 0.5 kcal/mol
- CCCC[C@]1(C)C[C@@H]1C=O: ΔE 6.8 ± 0.4 kcal/mol, Ea = 78.0 ± 0.4 kcal/mol
- CCCCC1(C)CC=C1O: ΔE 14.6 ± 0.4 kcal/mol, Ea = 80.2 ± 0.4 kcal/mol

---

S=C1C/C(=N\Cl)C(S)C1
- C=C(S)C/C(C=S)=N\Cl: ΔE 19.6 ± 0.6 kcal/mol, Ea = 46.9 ± 0.6 kcal/mol
- S=C1CC(Cl)=NC(S)C1: ΔE -19.2 ± 0.6 kcal/mol, Ea = 60.0 ± 2.1 kcal/mol
- SC1=CC(S)/C(=N/Cl)C1: ΔE 1.3 ± 0.6 kcal/mol, Ea = 63.4 ± 0.6 kcal/mol  ([1,3] hydrogen shift)
- S.S=C1C=C/C(=N/Cl)C1: ΔE 10.7 ± 0.6 kcal/mol, Ea = 65.1 ± 0.7 kcal/mol  (loss of hydrogen sulfide)
- C/C(=N\Cl)C1CC(=S)S1: ΔE 3.6 ± 0.6 kcal/mol, Ea = 82.2 ± 0.7 kcal/mol

---

S=C1CC2=CNC1CO2
- N=CC1=[O+]CC=C([S-])C1: ΔE -12.6 ± 2.1 kcal/mol, Ea = 29.3 ± 2.1 kcal/mol  (ring opening)
- S=C1C[C@]23CN2[C@H]1CO3: ΔE 2.9 ± 0.6 kcal/mol, Ea = 55.8 ± 2.1 kcal/mol
- [S-]C1=CC2=C[NH2+]C1CO2: ΔE 42.1 ± 0.6 kcal/mol, Ea = 59.0 ± 0.7 kcal/mol  (hydrogen shift)
- SC1=CC2=CNC1CO2: ΔE 19.4 ± 0.6 kcal/mol, Ea = 74.4 ± 0.7 kcal/mol  ([1,3] hydrogen shift)

---

CBN1CNC1([SiH3])N=O
- CBN1CN=C1[SiH2]NO: ΔE -31.5 ± 0.7 kcal/mol, Ea = 43.2 ± 0.6 kcal/mol
- C/[BH-]=N/CNC([SiH3])=[N+]=O: ΔE 34.1 ± 2.1 kcal/mol, Ea = 45.1 ± 2.1 kcal/mol  (ring opening)
- C/[BH-]=N\CNC([SiH3])=[N+]=O: ΔE 36.4 ± 2.1 kcal/mol, Ea = 46.9 ± 2.1 kcal/mol  (ring opening)
- C=[NH+]C([SiH3])(N=O)/N=[BH-]\C: ΔE 35.4 ± 0.6 kcal/mol, Ea = 47.8 ± 0.7 kcal/mol  (ring opening)
- CB1ONC2([SiH3])NCN12: ΔE -44.0 ± 0.7 kcal/mol, Ea = 48.8 ± 0.6 kcal/mol